Computed reactant, transition state and product (gas phase, electronic energies; ±0.5 kcal/mol)

C=C(CO)C(=O)CCO → C=C(O)C(=C)CO.C=O (loss of formaldehyde)

Reactant (Å):
C -2.1 -0.8 1.3
C -0.9 -0.8 0.8
C 0.0 -1.9 0.8
O 1.2 -1.5 1.5
C -0.5 0.5 0.1
O -1.1 1.5 0.3
C 0.7 0.5 -0.9
C 0.9 1.8 -1.6
O 1.2 2.8 -0.8
H -2.5 -1.7 1.8
H -2.8 0.0 1.2
H -0.5 -2.8 1.3
H 0.3 -2.2 -0.2
H 1.8 -2.3 1.5
H 1.6 0.2 -0.3
H 0.5 -0.4 -1.6
H 1.7 1.7 -2.3
H -0.1 2.0 -2.2
H 0.4 3.0 -0.2

Transition state (Å), 39.8 kcal/mol above it:
C -2.0 -0.5 1.0
C -0.8 -0.6 0.6
C -0.2 -2.0 0.3
O 0.9 -2.2 1.2
C 0.1 0.6 0.5
O -0.4 1.7 1.0
C 1.3 0.6 -0.1
C 0.6 1.7 -1.6
O 0.1 2.8 -1.1
H -2.7 -1.4 1.0
H -2.5 0.5 1.2
H -1.0 -2.7 0.4
H 0.2 -2.0 -0.7
H 1.3 -3.1 1.0
H 2.0 1.4 0.1
H 1.7 -0.3 -0.5
H 1.5 1.7 -2.1
H -0.1 1.0 -2.1
H -0.2 2.4 0.2

Product (Å), at 24.0 kcal/mol:
C -2.0 -0.8 1.0
C -0.7 -0.9 0.7
C -0.1 -2.2 0.6
O 0.9 -2.4 1.7
C 0.1 0.3 0.4
O -0.6 1.4 0.4
C 1.4 0.3 0.1
C 0.4 2.8 -2.2
O 0.7 3.4 -1.2
H -2.6 -1.7 1.2
H -2.5 0.2 1.0
H -0.9 -3.0 0.7
H 0.4 -2.4 -0.4
H 1.2 -3.3 1.6
H 2.0 1.2 -0.1
H 1.9 -0.7 0.2
H 0.6 3.3 -3.2
H -0.2 1.9 -2.2
H -0.1 2.2 0.1

Bond lengths, start to saddle to product (Å; atoms in order): C7–C8 1.52, 1.99, 3.62; O9–H19 0.96, 1.39, 1.94; O6–H19 2.14, 1.07, 0.97


CN(O)C(O)C=C=S → C[N+]1(O)C([S-])=CC1O (ring closure (ring of 4))

Reactant (Å):
C -1.6 -1.0 -0.4
N -0.3 -0.4 -0.5
O 0.6 -1.5 -0.6
C 0.1 0.2 0.8
O -0.9 1.2 1.2
C 1.4 0.9 0.7
C 2.0 1.2 -0.4
S 2.6 1.5 -1.8
H -1.8 -1.5 -1.4
H -2.4 -0.3 -0.2
H -1.7 -1.8 0.4
H 1.2 -1.2 -1.3
H 0.1 -0.5 1.6
H -0.8 1.9 0.6
H 1.9 1.2 1.6

Transition state (Å), 11.0 kcal/mol above it:
C -1.4 -0.6 -0.8
N -0.0 -0.5 -0.3
O 0.6 -1.8 -0.4
C 0.2 0.1 1.1
O -1.0 0.6 1.7
C 1.2 1.0 0.7
C 1.4 0.9 -0.6
S 2.0 1.0 -2.1
H -1.3 -0.9 -1.8
H -1.9 0.4 -0.7
H -2.0 -1.4 -0.2
H 1.3 -1.6 -1.0
H 0.5 -0.8 1.8
H -1.0 1.5 1.4
H 1.8 1.7 1.4

Product (Å), at 2.8 kcal/mol:
C -1.2 -0.3 -0.9
N 0.1 -0.5 -0.2
O 0.6 -1.8 -0.4
C 0.2 0.0 1.3
O -1.0 0.4 1.9
C 1.1 1.1 0.7
C 1.1 0.6 -0.5
S 1.8 0.6 -2.0
H -1.0 -0.5 -1.9
H -1.6 0.7 -0.7
H -1.9 -1.1 -0.5
H 1.2 -1.6 -1.1
H 0.6 -0.8 1.8
H -1.2 1.3 1.6
H 1.7 1.8 1.3

Bond lengths, start to saddle to product (Å; atoms in order): N2–C7 2.75, 2.03, 1.54